Calculated barriers (gas phase, electronic energies; ±0.6 kcal/mol)

reactant: C[N:1]1CNC[C:2]1(C)[NH2:3]
product: C[NH:1]CNC[C:2](C)=[NH:3]
bonds: broken N1–C2, N3–H4; formed N1–H4
barrier: 49.9 kcal/mol

reactant: CC1(N)C[NH:3][CH2:2][N:1]1C
product: CC(N)(C[N:3]=[CH2:2])[NH:1]C
bonds: broken N1–C2, N3–H4; formed N1–H4
barrier: 59.0 kcal/mol

reactant: C[N:1]1CNC[C:2]1(N)[CH3:3]
product: C[NH:1]CNC[C:2](N)=[CH2:3]
bonds: broken N1–C2, C3–H4; formed N1–H4
barrier: 64.0 kcal/mol